Calculated relative energies of isomers, kcal/mol (gas phase, no zero-point energy; best shapes found; ±0.7 kcal/mol)

OC1=CC(CCl)C=CCC1 < ClC/C=C/C1=CCCCO1 < OC1(/C=C/CCl)CC=CC1 < C=CCCC(=O)/C=C/CCl < CC1CCC(=C=CCCl)O1
0.0, 0.2, 2.7, 6.1, 18.9